Easiest reactions found, calculated (gas phase, electronic energies; reactants and products apart; ±0.6 kcal/mol)

reactant: C/C(Cl)=C/C(O)(O)F
product: C/C(Cl)=C/C(=O)O.F
barrier: 32.9 kcal/mol
reaction energy: -2.3 kcal/mol

reactant: C/C(Cl)=C/C(O)(O)F
product: C/C(Cl)=C/C(=O)F.O
barrier: 45.2 kcal/mol
reaction energy: 3.5 kcal/mol

reactant: C/C(Cl)=C/C(O)(O)F
product: C=C=CC(O)(O)F.Cl
barrier: 67.4 kcal/mol
reaction energy: 32.2 kcal/mol

reactant: O=C=NC(S)(C=O)C=S
product: O=C=N[C@@]1(C=O)S[C@H]1S
barrier: 33.0 kcal/mol
reaction energy: -5.9 kcal/mol

reactant: O=C=NC(S)(C=O)C=S
product: O=C=N[C@@]1(C=S)S[C@@H]1O
barrier: 34.7 kcal/mol
reaction energy: 1.6 kcal/mol

reactant: O=C=NC(S)(C=O)C=S
product: O=C[C@@]12NC(=O)S[C@@H]1S2
barrier: 38.4 kcal/mol
reaction energy: -22.4 kcal/mol

reactant: O=C=NC(S)(C=O)C=S
product: N#CO.O=CC(=S)C=S
barrier: 49.0 kcal/mol
reaction energy: 39.7 kcal/mol

reactant: O=C=NC(S)(C=O)C=S
product: C=O.O=C=NC(=S)C=S
barrier: 65.2 kcal/mol
reaction energy: 19.8 kcal/mol

reactant: N=NC(=O)Cl.N[C@@H]1N[C@H]2C[C@@H]12
product: N=N[C@@]1(Cl)C[C@H]2[C@H](N)N[C@H]2O1
barrier: 35.4 kcal/mol
reaction energy: -39.1 kcal/mol

reactant: N=NC(=O)Cl.N[C@@H]1N[C@H]2C[C@@H]12
product: N[C@@H]1N[C@@H]2[C@H]1CNN2C(=O)Cl
barrier: 39.5 kcal/mol
reaction energy: -59.7 kcal/mol